Loss of hydrogen cyanide, calculated reaction energy (gas phase, electronic energies; products apart; closed-shell steps only; machine-learned potential, ±0.6 kcal/mol)

reaction energy in kcal/mol
- C=NC(S)C(=C=O)C=N → C#N.N=C/C(C=O)=C\S: -3.4
- N#CSC1=CCC1 → C#N.S=C1C=CC1: 18.7
- N#CCC1CCCCC1 → C#N.C=C1CCCCC1: 30.3
- C=C(Cl)/C(C)=C(/CC)OC=N → C#N.C=C(Cl)C(C)C(=O)CC: -2.3